Calculated reaction path (electronic energies, gas phase; ±0.03 eV)

F[C@H]1C=NC=N[C@@H]1Br → FC1CN=CN=C1Br ([1,5] hydrogen shift)

12
reactant, positions in Å
F -2.018 -0.875 -0.360
C -0.887 -0.375 0.245
C 0.231 -1.374 0.095
N 1.458 -1.035 0.166
C 1.675 0.358 0.358
N 0.872 1.305 0.071
C -0.433 0.905 -0.409
Br -1.713 2.320 -0.069
H -1.106 -0.205 1.302
H -0.034 -2.410 -0.088
H 2.661 0.610 0.725
H -0.408 0.792 -1.493

12
transition state, 1.77 eV above the reactant
F -2.154 -0.744 0.161
C -0.898 -0.361 0.526
C 0.135 -1.102 -0.304
N 1.433 -0.871 -0.036
C 1.657 0.375 0.384
N 0.770 1.353 0.216
C -0.459 0.927 -0.124
Br -1.747 2.218 -0.628
H -0.793 -0.404 1.611
H -0.151 -2.031 -0.787
H 2.654 0.643 0.700
H -0.150 0.012 -1.175

12
product, -0.14 eV relative to the reactant
F -2.147 -0.518 -0.273
C -0.918 -0.272 0.286
C 0.138 -1.133 -0.378
N 1.481 -0.772 0.057
C 1.661 0.456 0.333
N 0.723 1.516 0.172
C -0.490 1.165 0.109
Br -1.833 2.452 -0.166
H -0.983 -0.480 1.357
H -0.041 -2.180 -0.153
H 2.636 0.787 0.662
H 0.071 -1.005 -1.463

Bond lengths, start to saddle to product (Å; atoms in order): C7–H12 1.09, 1.43, 2.74; C3–H12 2.76, 1.44, 1.09


C#C/C(=C\C(=C)C)C(C)N → CC1=CC(C(C)N)=C=CC1 (ring closure (ring of 6))

23
reactant, positions in Å
C 2.580 0.998 1.106
C 1.568 0.443 0.749
C 0.364 -0.264 0.446
C -0.295 -0.157 -0.724
C 0.061 0.654 -1.895
C 1.321 0.876 -2.289
C -1.112 1.188 -2.670
C -0.145 -1.128 1.588
C -0.706 -0.255 2.702
N -1.188 -2.037 1.129
H 3.475 1.499 1.384
H -1.228 -0.704 -0.787
H 1.522 1.471 -3.169
H 2.164 0.468 -1.753
H -1.729 1.832 -2.042
H -0.782 1.757 -3.535
H -1.748 0.371 -3.013
H 0.730 -1.660 1.983
H -1.590 0.270 2.342
H -0.985 -0.865 3.562
H 0.032 0.476 3.026
H -1.575 -2.532 1.921
H -0.802 -2.733 0.503

23
transition state, 1.54 eV above the reactant
C 2.258 1.069 0.060
C 1.610 0.239 0.773
C 0.457 -0.529 0.516
C -0.106 -0.470 -0.749
C 0.236 0.535 -1.688
C 1.520 1.090 -1.741
C -0.902 1.155 -2.453
C -0.267 -1.192 1.669
C -0.822 -0.124 2.603
N -1.362 -2.035 1.197
H 3.259 1.445 -0.033
H -1.064 -0.964 -0.862
H 1.637 2.005 -2.312
H 2.353 0.406 -1.861
H -1.692 1.502 -1.786
H -0.557 1.994 -3.054
H -1.348 0.423 -3.128
H 0.483 -1.769 2.222
H -1.590 0.449 2.086
H -1.262 -0.583 3.490
H -0.030 0.550 2.922
H -1.879 -2.387 1.991
H -0.999 -2.841 0.705

23
product, +0.33 eV relative to the reactant
C 2.401 0.527 -0.283
C 1.801 -0.360 0.510
C 0.519 -0.745 0.530
C -0.184 -0.474 -0.741
C 0.191 0.628 -1.419
C 1.438 1.420 -1.024
C -0.606 1.193 -2.553
C -0.272 -1.123 1.752
C -1.282 -0.039 2.107
N -1.000 -2.366 1.477
H 3.436 0.463 -0.591
H -1.081 -1.021 -1.003
H 1.112 2.314 -0.478
H 1.931 1.786 -1.926
H -0.864 2.236 -2.350
H -0.030 1.185 -3.479
H -1.527 0.637 -2.713
H 0.438 -1.226 2.579
H -1.977 0.111 1.283
H -1.852 -0.330 2.990
H -0.775 0.901 2.320
H -1.537 -2.638 2.291
H -0.346 -3.116 1.291

Changing bonds at start, saddle and product (Å; atoms numbered as listed): C1–C6 3.62, 1.95, 1.51